Calculated relative energies of isomers, kcal/mol (electronic energies, gas phase; best shapes found; machine-learned potential, ±0.7 kcal/mol)

isomer,energy
CC1COC/C1=C(\Cl)CN,0
C[C@@H]1COC[C@H]1[C@@]1(Cl)CN1,12
C[C@@H]1COC[C@@H]1[C@]1(Cl)CN1,14